Computed reactions, easiest found (gas phase, electronic energies; relative to separate molecules)

From C#CC=C.Cl
→ C=C=CCCl: barrier 144 ± 2 kJ/mol, ΔE = -72 ± 1 kJ/mol  (addition)
→ C=CC(=C)Cl: barrier 164 ± 2 kJ/mol, ΔE = -135 ± 2 kJ/mol  (addition)
→ CC=C=CCl: barrier 172 ± 2 kJ/mol, ΔE = -69 ± 1 kJ/mol  (addition)
→ C#CC(C)Cl: barrier 173 ± 2 kJ/mol, ΔE = -66 ± 1 kJ/mol  (addition)
→ C#CCCCl: barrier 190 ± 1 kJ/mol, ΔE = -72 ± 1 kJ/mol  (addition)
→ C=C/C=C/Cl: barrier 194 ± 1 kJ/mol, ΔE = -132 ± 1 kJ/mol  (addition)

From C=Cc1cccs1.Cl
→ C/C=C1/SC=CC1Cl: barrier 113 ± 2 kJ/mol, ΔE = 8 ± 2 kJ/mol  (addition)
→ CC(Cl)c1cccs1: barrier 130 ± 3 kJ/mol, ΔE = -69 ± 2 kJ/mol  (addition)
→ ClC/C=C1\CC=CS1: barrier 135 ± 2 kJ/mol, ΔE = 14 ± 2 kJ/mol  (addition)
→ C=CC1=CC(Cl)CS1: barrier 142 ± 2 kJ/mol, ΔE = 2 ± 2 kJ/mol  (addition)
→ C=CC1(Cl)CC=CS1: barrier 159 ± 2 kJ/mol, ΔE = 31 ± 2 kJ/mol  (addition)
→ C=C[C@H]1C=C[C@H](Cl)S1: barrier 170 ± 2 kJ/mol, ΔE = 31 ± 2 kJ/mol  (addition)
→ ClC/C=C1/CC=CS1: barrier 182 ± 2 kJ/mol, ΔE = 14 ± 2 kJ/mol  (addition)
→ ClCCc1cccs1: barrier 188 ± 2 kJ/mol, ΔE = -66 ± 2 kJ/mol  (addition)

From C#N.C=Cc1ccc(Cl)cc1
→ ClC1=CC2N=CCC=C2C=C1: barrier 139 ± 3 kJ/mol, ΔE = 16 ± 3 kJ/mol  ([4+2] cycloaddition)
→ C=CC1=C[C@H]2N=C[C@@H]1C=C2Cl: barrier 184 ± 3 kJ/mol, ΔE = 89 ± 3 kJ/mol  ([4+2] cycloaddition)
→ C=CC1=C[C@H]2C=N[C@@H]1C=C2Cl: barrier 185 ± 3 kJ/mol, ΔE = 90 ± 3 kJ/mol  ([4+2] cycloaddition)
→ C=C[C@@]12C=C[C@@](Cl)(C=C1)N=C2: barrier 196 ± 3 kJ/mol, ΔE = 115 ± 3 kJ/mol  ([4+2] cycloaddition)
→ C/C=C1/C=CC(Cl)=CC1C#N: barrier 215 ± 3 kJ/mol, ΔE = 13 ± 3 kJ/mol  (addition)
→ C=C[C@@H]1C=C[C@@](Cl)(C#N)C=C1: barrier 251 ± 3 kJ/mol, ΔE = 61 ± 3 kJ/mol  (addition)
→ C=C[C@@]1(C#N)C=C[C@@H](Cl)C=C1: barrier 252 ± 3 kJ/mol, ΔE = 46 ± 3 kJ/mol  (addition)